Easiest reactions found, calculated (electronic energies, gas phase; products apart)

product, reaction energy, barrier (kcal/mol)

CCPC(=C=C=S)CCNC
CC/P=C(/C#CS)CCNC	5 ± 1	43 ± 1  ([1,5] hydrogen shift)
C=C.CNCCC(=P)C=C=S	20 ± 1	49 ± 1  (loss of ethylene)
CCPC1(C=C=S)CCNC1	-19 ± 1	72 ± 1
Nc1ccc(CC=C=CO)cc1
C#C[C@H](O)[C@@H]1C=C(N)C=CC1=C	32 ± 1	52 ± 1  ([3,3] sigmatropic shift)
NC1=C[C@H]2C(C=O)=CC[C@@H]2C=C1	-4 ± 1	68 ± 2
C#CC=O.Cc1ccc(N)cc1	18 ± 1	83 ± 1
N=C1C=CC(CC=C=CO)=CC1	27 ± 1	89 ± 1
CC(C[SiH3])/N=C1\COB1ON
CC(C[SiH3])/N=C1\CO[B-]12[NH2+]O2	7 ± 1	8 ± 1  (ring closure (ring of 3))
CC(C[SiH3])/[NH+]=C1\CO[B-]12NO2	24 ± 1	47 ± 1
C/C=N/C1COB1ON.C=[SiH2]	42 ± 1	57 ± 1
CC(C[SiH3])/N=C\COB1NO1	1 ± 1	62 ± 1